Calculated reactions (gas phase, no zero-point energy; relative to separate molecules; closed-shell steps only; from a machine-learned potential)

From COC(=C=N)/C=C(\F)S
- COC1=CC(F)(S)C1=N: barrier 121 ± 3 kJ/mol
- COC(=C=N)C=C=S.F: barrier 215 ± 3 kJ/mol
- CO/C(C=N)=C/C(F)=S: barrier 226 ± 3 kJ/mol
- CO/C(C=N)=C\C(F)=S: barrier 229 ± 3 kJ/mol
- C=O.N=C=C=CC(F)S: barrier 268 ± 3 kJ/mol
- CO/C(C#N)=C\C(F)S: barrier 269 ± 3 kJ/mol

From N#C/C(=C\Cl)OCC1CC1
- C=C1CC1.N#CC(=O)CCl: barrier 227 ± 3 kJ/mol

From CC(=N)C#CC(C)O
- CC(N)=C=C1OC1C: barrier 302 ± 2 kJ/mol
- C#CC(C)=N.CC=O: barrier 323 ± 2 kJ/mol
- CC(=N)/C=C1/OC1C: barrier 333 ± 2 kJ/mol
- C#CC(C)O.CC#N: barrier 357 ± 3 kJ/mol
- C.CC(=N)C#CC=O: barrier 395 ± 2 kJ/mol

From C[C@H]1N[C@@H](C)/C(=C/N)O1
- C=CNC(C)C(=O)CN: barrier 207 ± 3 kJ/mol
- C/C=N\C(C)C(=O)CN: barrier 233 ± 3 kJ/mol

From C[C@H]1[C@@H]2O[C@]12F
- C/C=C\C(=O)F: barrier 42 ± 2 kJ/mol
- C/C=C(/F)C=O: barrier 95 ± 2 kJ/mol
- CC1C=[O+][C-]1F: barrier 101 ± 9 kJ/mol

From CCSCCCCN
- C=CCCN.CCS: barrier 292 ± 3 kJ/mol
- C=N.CCCSCC: barrier 439 ± 2 kJ/mol

From C=C(Br)C1=NC1.ClC12OP1CP2
- C=C(Br)[C@]12CN1[PH]21CP2O[C@]21Cl: barrier 81 ± 4 kJ/mol

From C=NC#CNC
- CNC1=C=NC1: barrier 236 ± 2 kJ/mol
- C=[NH+][C-]=C=NC: barrier 284 ± 2 kJ/mol
- CN=C=C=NC: barrier 311 ± 2 kJ/mol
- C=N[C]C1CN1: barrier 336 ± 2 kJ/mol

From NOCC=C=S
- C=CC(=S)ON: barrier 175 ± 2 kJ/mol
- C=CC=S.N=O: barrier 204 ± 2 kJ/mol
- NO/C=C/C=S: barrier 216 ± 2 kJ/mol
- NOCC#CS: barrier 248 ± 2 kJ/mol
- NOC1C=C1S: barrier 308 ± 2 kJ/mol

From OC1=CP2CCC12O
- OC1=C(O)CCP=C1: barrier 110 ± 9 kJ/mol
- O=C1CP2CCC12O: barrier 223 ± 3 kJ/mol
- C=C.OC1=CP=C1O: barrier 239 ± 2 kJ/mol
- O=C1CCPC=C1O: barrier 257 ± 2 kJ/mol
- CCP1C=C(O)C1=O: barrier 275 ± 9 kJ/mol

From CC(C)(Cl)N/N=C\C#N
- CC(C)=N/N=C\C#N.Cl: barrier 125 ± 3 kJ/mol
- CC(C)(Cl)/N=N/C=C=N: barrier 204 ± 3 kJ/mol
- C.C/C(Cl)=N\N=C/C#N: barrier 439 ± 3 kJ/mol

From CC/C(=C\N)C(C)CSC
- C.C=C(C=N)C(C)CSC: barrier 293 ± 3 kJ/mol
- CC[C@H](C=N)[C@@H](C)CSC: barrier 299 ± 3 kJ/mol